Computed reactions, easiest found (gas phase, electronic energies; relative to separate molecules; products apart, ions in contact; closed-shell steps only; machine-learned potential)

reactant: C/C(Cl)=C(\N)O.CC(F)C=C=N
product: C[C@H](F)CC(=N)[C@@](C)(Cl)C(N)=O
reaction energy: -220 ± 4 kJ/mol
barrier: 103 ± 4 kJ/mol

reactant: C/C(Cl)=C(\N)O.CC(F)C=C=N
product: C[C@H](F)CC(=N)[C@](C)(Cl)C(=N)O
reaction energy: -177 ± 4 kJ/mol
barrier: 113 ± 4 kJ/mol

reactant: C/C(Cl)=C(\N)O.CC(F)C=C=N
product: C[C@H](F)[C@@H](C=N)[C@@](C)(Cl)C(N)=O
reaction energy: -204 ± 4 kJ/mol
barrier: 149 ± 4 kJ/mol

reactant: C/C(Cl)=C(\N)O.CC(F)C=C=N
product: C=C(Cl)[C@](N)(O)[C@H](C=N)[C@@H](C)F
reaction energy: -110 ± 4 kJ/mol
barrier: 198 ± 4 kJ/mol


reactant: Nc1ccccn1.[SiH4]
product: NC1=NCC=CC1[SiH3]
reaction energy: -1 ± 2 kJ/mol
barrier: 172 ± 2 kJ/mol

reactant: Nc1ccccn1.[SiH4]
product: NC1=NC([SiH3])C=CC1
reaction energy: 2 ± 2 kJ/mol
barrier: 184 ± 2 kJ/mol

reactant: Nc1ccccn1.[SiH4]
product: N[C@H]1C=C[C@H]([SiH3])C=N1
reaction energy: 41 ± 2 kJ/mol
barrier: 186 ± 2 kJ/mol

reactant: Nc1ccccn1.[SiH4]
product: NC1([SiH3])C=CCC=N1
reaction energy: 65 ± 2 kJ/mol
barrier: 196 ± 2 kJ/mol

reactant: Nc1ccccn1.[SiH4]
product: NC1=CCC=CN1[SiH3]
reaction energy: -28 ± 2 kJ/mol
barrier: 225 ± 2 kJ/mol


reactant: BC.O=Cc1ccccn1
product: CBC1(C=O)CC=CC=N1
reaction energy: 8 ± 3 kJ/mol
barrier: 78 ± 3 kJ/mol

reactant: BC.O=Cc1ccccn1
product: CB[C@H]1C=C[C@H](C=O)N=C1
reaction energy: 4 ± 3 kJ/mol
barrier: 146 ± 3 kJ/mol

reactant: BC.O=Cc1ccccn1
product: CBC1C=CC=N/C1=C/O
reaction energy: 10 ± 3 kJ/mol
barrier: 166 ± 3 kJ/mol


reactant: C=C(CN)OC(N)Br
product: CC(=O)CN.N=CBr
reaction energy: 9 ± 2 kJ/mol
barrier: 165 ± 2 kJ/mol

reactant: C=C(CN)OC(N)Br
product: C=C(Br)CN.NC=O
reaction energy: -17 ± 2 kJ/mol
barrier: 183 ± 2 kJ/mol

reactant: C=C(CN)OC(N)Br
product: C[C@]1(O[C@@H](N)Br)CN1
reaction energy: 28 ± 2 kJ/mol
barrier: 318 ± 2 kJ/mol


reactant: B.NCc1ccccn1
product: BC1C=NC(CN)=CC1
reaction energy: 0 ± 3 kJ/mol
barrier: 50 ± 3 kJ/mol

reactant: B.NCc1ccccn1
product: BC1C=C(CN)N=CC1
reaction energy: 3 ± 3 kJ/mol
barrier: 68 ± 3 kJ/mol

reactant: B.NCc1ccccn1
product: BC1C=CCN=C1CN
reaction energy: -16 ± 3 kJ/mol
barrier: 111 ± 3 kJ/mol

reactant: B.NCc1ccccn1
product: B[C@H]1C=C[C@H](CN)N=C1
reaction energy: 7 ± 3 kJ/mol
barrier: 129 ± 3 kJ/mol

reactant: B.NCc1ccccn1
product: BC1C=CCC(CN)=N1
reaction energy: -16 ± 3 kJ/mol
barrier: 141 ± 3 kJ/mol


reactant: CCP(NOC)C(C)N
product: CCP(#[NH+])C(C)N.C[O-]
reaction energy: 174 ± 9 kJ/mol
barrier: 184 ± 9 kJ/mol

reactant: CCP(NOC)C(C)N
product: CCP(=N)(OC)C(C)N
reaction energy: -235 ± 3 kJ/mol
barrier: 193 ± 9 kJ/mol

reactant: CCP(NOC)C(C)N
product: C=CP(CC)NOC.N
reaction energy: 62 ± 3 kJ/mol
barrier: 290 ± 3 kJ/mol

reactant: CCP(NOC)C(C)N
product: CC.CO/N=P/C(C)N
reaction energy: 87 ± 3 kJ/mol
barrier: 351 ± 3 kJ/mol

reactant: CCP(NOC)C(C)N
product: C.CCP(C=N)NOC
reaction energy: 76 ± 3 kJ/mol
barrier: 361 ± 9 kJ/mol